Lowest calculated barriers found (electronic energies, gas phase; reactants and products apart; closed-shell steps only; machine-learned potential, ±3 kJ/mol)

CNCC(CC=O)NO
- C=CO.CNC/C=N/O: reaction energy +83 kJ/mol, barrier 171 kJ/mol
- CN1C[C@H](NO)C[C@@H]1O: reaction energy -44 kJ/mol, barrier 223 kJ/mol
- CNCC(=N)CC=O.O: reaction energy -118 kJ/mol, barrier 269 kJ/mol
- CC(CN(C)C=O)NO: reaction energy -90 kJ/mol, barrier 300 kJ/mol
- CNCC(O)NCC=O: reaction energy -126 kJ/mol, barrier 333 kJ/mol

NC1(C(F)=C=C(F)CF)NO1
- N/C(=[NH+]\[O-])C(F)=C=C(F)CF: reaction energy -53 kJ/mol, barrier 140 kJ/mol
- N=C(N)OC(F)(C#CF)CF: reaction energy -150 kJ/mol, barrier 176 kJ/mol
- N/C(=N/O)C(F)=C=C(F)CF: reaction energy -67 kJ/mol, barrier 224 kJ/mol
- N=C(NO)C(F)=C=C(F)CF: reaction energy -49 kJ/mol, barrier 273 kJ/mol

C=C1N=N1.N=C=C=C1CO1
- C=C1N2N[C]/C(=C3/CO3)N12: reaction energy -10 kJ/mol, barrier 50 kJ/mol

C[C@]1(F)C=C[C@@H]1Cl
- C/C(F)=C\C=C\Cl: reaction energy -34 kJ/mol, barrier 125 kJ/mol
- C[C@]1(F)[C@H]2[C@H](Cl)[C@H]21: reaction energy +81 kJ/mol, barrier 234 kJ/mol
- C=C1C=CC1Cl.F: reaction energy +74 kJ/mol, barrier 253 kJ/mol
- CC1=CC=C1Cl.F: reaction energy +205 kJ/mol, barrier 305 kJ/mol